Computed activation energies (electronic energies, gas phase; machine-learned potential)

C1=C2CSC(N1)S2
  [C]1S[C@@H]2N[C@H]1CS2   barrier 15.3 ± 0.5 kcal/mol
  [S-]C1=C[NH+]=CSC1   barrier 31.8 ± 2.1 kcal/mol

CC1OCC1=C=C=N
  C=COCC#CC=N   barrier 51.5 ± 0.6 kcal/mol
  C=CC(=C=C=N)CO   barrier 63.5 ± 0.6 kcal/mol
  CC1OC/C1=C\C#N   barrier 69.7 ± 0.6 kcal/mol
  CCOCC#CC#N   barrier 77.7 ± 0.6 kcal/mol
  CC1OC=C1C=C=N   barrier 80.2 ± 0.6 kcal/mol

NOC1(C(=O)N=C=C=S)CC1
  [O-]C1=NC(=C=S)[NH2+]OC12CC2   barrier 14.6 ± 2.1 kcal/mol
  NOC1=C([O-])N=C(C#[S+])CC1   barrier 36.9 ± 2.1 kcal/mol

FC(=S)C1=CN1
  N=C1[CH-][S+]=C1F   barrier 24.7 ± 2.0 kcal/mol
  F/C(S)=C1C=N\1   barrier 24.8 ± 0.4 kcal/mol
  FC1NC1=C=S   barrier 53.6 ± 0.5 kcal/mol

N=CC(=C=O)CN
  NCC1=CNC1=O   barrier 20.9 ± 0.5 kcal/mol
  C=N.NC=C=C=O   barrier 37.4 ± 0.5 kcal/mol
  C=N.N=CC#CO   barrier 55.9 ± 0.5 kcal/mol
  N=CC1CNC1=O   barrier 67.9 ± 0.5 kcal/mol
  N=CC1=C(O)NC1   barrier 68.9 ± 0.5 kcal/mol

C=C(CC)/C(Cl)=C(\O)CC
  CCC(=O)/C(Cl)=C(\C)CC   barrier 23.3 ± 0.7 kcal/mol
  CCC1=C(Cl)C(O)(CC)C1   barrier 50.5 ± 0.7 kcal/mol
  C=C(CC)C(Cl)C(=O)CC   barrier 60.0 ± 0.7 kcal/mol
  C=C.C=C=C(Cl)C(O)CC   barrier 75.9 ± 0.7 kcal/mol
  C/C=C(O)\C(Cl)=C(\C)CC   barrier 90.0 ± 0.7 kcal/mol
  C=C(CC)C(Cl)=C=O.CC   barrier 93.8 ± 0.7 kcal/mol